Ring opening: 8 computed examples (gas phase, no zero-point energy; closed-shell steps only; ±0.6 kcal/mol)

(barrier, reaction energy; kcal/mol)
- SOCC1=CCC1 → C=CC(=C)COS: 35.2, -9.8
- C=C1NN1C(=O)CN → C=C=[NH+]/N=C(\[O-])CN: 36.2, 2.8
- O=C1NCC1Cl → C=[NH+]/C([O-])=C/Cl: 49.6, 34.3
- O=C1CC(C2CC2)N1 → C=C([O-])/[NH+]=C/C1CC1: 50.3, 37.9
- C=C(C)[C@@H]1NC(=O)[C@@H]1CN → C=C(C)/C=[NH+]\C([O-])=C\CN: 50.6, 40.9
- O=C1NCC1C1CCC1 → C=[NH+]/C([O-])=C/C1CCC1: 53.2, 35.4
- O=C1NCC1C(F)F → C=[NH+]/C([O-])=C/C(F)F: 54.3, 33.6
- NCC1CNC1=O → C=[NH+]/C([O-])=C/CN: 56.6, 45.9